Computed reactions and their energies (electronic energies, gas phase; reactants and products apart; closed-shell steps only; machine-learned potential)

CCN1C=CO1.CSC1=CC=CO1
→ CCN1O[C@H]2[C@H]3C=C[C@](SC)(O3)[C@H]21: energy change -0.68 ± 0.04 eV


C[C@H]1N[C@@H](N)C[C@@H]1N
→ C[C@@H](N)[C@@H](N)CC=N: energy change 0.35 ± 0.02 eV
→ C[C@H]1N=CC[C@@H]1N.N: energy change 0.38 ± 0.02 eV
→ C[C@H]1NC=C[C@@H]1N.N: energy change 0.60 ± 0.02 eV
→ CC1=CCC(N)N1.N: energy change 0.36 ± 0.02 eV
→ C[C@H]1[NH2+][C@@H](N)[CH-][C@@H]1N: energy change 2.64 ± 0.02 eV
→ C.N[C@H]1C[C@H](N)C=N1: energy change 0.58 ± 0.02 eV
→ C[C@H](N)N[C@H](C)C=N: energy change 0.50 ± 0.02 eV
→ C[C@@H](NC=N)[C@H](C)N: energy change 0.00 ± 0.02 eV


C=C1[C@H](C)C(N)[C@H]1C
→ C/C=C(C)/C(C)=C/N: energy change -0.48 ± 0.03 eV
→ C=C(CC)C(C)C=N: energy change -0.33 ± 0.03 eV


CO/C(C)=N/N(C)CN
→ C=N.CN/N=C(\C)OC: energy change 0.93 ± 0.03 eV
→ C/N=N/C(C)OC.C=N: energy change 1.23 ± 0.03 eV
→ C=NCN.COC(C)=N: energy change -0.18 ± 0.03 eV
→ C.C=C(/N=N/CN)OC: energy change 1.15 ± 0.03 eV


CC1=CC[C@H](C)[C@H](C)C1
→ C/C=C\C.C=CC(=C)C: energy change 1.88 ± 0.02 eV
→ C=C[C@H](C)C[C@@H](C)C=C: energy change 1.17 ± 0.02 eV
→ C=C(C)C(C)C/C=C/C: energy change 0.97 ± 0.02 eV


CCB(S)[C@]1(O)C[C@@]1(C)Cl
→ CCB(S)C1=CC1(C)Cl.O: energy change 1.07 ± 0.03 eV
→ CCB(S)C(=O)CC(C)Cl: energy change -0.68 ± 0.03 eV